Lowest calculated barriers found (electronic energies, gas phase; products apart; ±3 kJ/mol)

{"reactant": "C=C1[C@H](O)O[C@]1(F)[C@@H](O)F", "reactions_kj_mol": [{"product": "C=C(C=O)[C@@](O)(F)[C@@H](O)F", "barrier": 167, "reaction_energy": -67}, {"product": "C=C1[C@H](O)O[C@]1(F)C=O.F", "barrier": 204, "reaction_energy": 59, "type": "loss of hydrogen fluoride"}, {"product": "C=C1[C@H](O)O[C@@H](O)C1(F)F", "barrier": 285, "reaction_energy": -59}, {"product": "C[C@]12O[C@@H](F)[C@@]1(F)O[C@H]2O", "barrier": 295, "reaction_energy": 25}, {"product": "C=C=C(F)C(O)F.O=CO", "barrier": 300, "reaction_energy": 66, "type": "retro-[2+2] cycloaddition"}]}